Calculated reaction energies (electronic energies, gas phase; reactants and products apart; from a machine-learned potential, ±0.7 kcal/mol)

{"reactant": "C=C1CCC1=S.OC1(Cl)CC1", "reactions_kcal_mol": [{"product": "O[C@@]1(Cl)C[C@@H]1CC1=C(S)CC1", "reaction_energy": -20.2, "type": "addition"}, {"product": "S=C1CCC1COC1(Cl)CC1", "reaction_energy": -15.6, "type": "addition"}, {"product": "C=C(CC)C(=S)OC1(Cl)CC1", "reaction_energy": -28.4}, {"product": "C=C(C=S)CCOC1(Cl)CC1", "reaction_energy": -18.2}]}

---

{"reactant": "C=C(OC)C1=COC(O)SS1", "reactions_kcal_mol": [{"product": "C=C(OC)C(=S)C=O.OC=S", "reaction_energy": 22.3, "type": "retro-[4+2] cycloaddition"}, {"product": "C=C(OC)/C(=C/O)SSC=O", "reaction_energy": -4.2}, {"product": "C=C(OC)C(=S)COC(O)=S", "reaction_energy": 4.6}]}

---

{"reactant": "CCN1C=C1Cl.[C-]#[N+]C=S", "reactions_kcal_mol": [{"product": "[C-]#[N+][CH-]/[S+]=C/C(Cl)=N/CC", "reaction_energy": -63.7}]}

---

{"reactant": "C=C(S)C(C)(C)C(N)O", "reactions_kcal_mol": [{"product": "CC(C)=C(C)S.NC=O", "reaction_energy": -2.3}, {"product": "C=C(S)C(C)(C)C=O.N", "reaction_energy": 10.6, "type": "loss of ammonia"}, {"product": "CC(=S)C(C)(C)C(N)O", "reaction_energy": -5.0, "type": "[1,3] hydrogen shift"}, {"product": "C=C(S)C(C)(C)C=N.O", "reaction_energy": 12.4, "type": "loss of water"}]}

---

{"reactant": "NCCC(N)=C=C(O)CS", "reactions_kcal_mol": [{"product": "NCC/C(N)=C\\C1(O)CS1", "reaction_energy": -12.1}, {"product": "NCCC([NH3+])=C=C([O-])CS", "reaction_energy": 23.5, "type": "[1,5] hydrogen shift"}, {"product": "NCC/C(N)=C\\C(=O)CS", "reaction_energy": -28.5, "type": "[1,3] hydrogen shift"}, {"product": "N=C(C#CCS)CCN.O", "reaction_energy": 15.3, "type": "loss of water"}, {"product": "N=C(/C=C(\\O)CS)CCN", "reaction_energy": -16.8, "type": "[1,3] hydrogen shift"}]}

---

{"reactant": "C=C(/C=N\\C)C(C)Cl", "reactions_kcal_mol": [{"product": "C=N/C=C(\\C)C(C)Cl", "reaction_energy": -6.5, "type": "[1,5] hydrogen shift"}, {"product": "C=CC(=C)/C=N\\C.Cl", "reaction_energy": 16.9, "type": "loss of hydrogen chloride"}, {"product": "C=N[C@@H]1C[C@H]1[C@H](C)Cl", "reaction_energy": 3.2}, {"product": "C=C=CNC.C=CCl", "reaction_energy": 42.4}, {"product": "C/N=C\\[C@@]1(C)C[C@@H]1Cl", "reaction_energy": 8.0}]}

---

{"reactant": "C#CN1CNCC(C)SC1", "reactions_kcal_mol": [{"product": "C=C=NCSC(C)CN=C", "reaction_energy": -1.0}, {"product": "C#CNCSC(C)CN=C", "reaction_energy": 11.7}, {"product": "C#CN1C[NH2+][CH-]C(C)SC1", "reaction_energy": 58.1, "type": "[1,2] hydrogen shift"}, {"product": "C#CCN1CNCC(C)S1", "reaction_energy": 2.5}]}

---

{"reactant": "N[C@@H]1CC(=C=O)[C@@H]1O", "reactions_kcal_mol": [{"product": "NC(C=O)CC#CO", "reaction_energy": 16.4}, {"product": "NC(C=O)CC=C=O", "reaction_energy": -11.9}, {"product": "N=CC/C(C=O)=C/O", "reaction_energy": -19.9}]}